Isomers, calculated energies in kcal/mol (gas phase, no zero-point energy; best shapes found; ±0.6 kcal/mol)

O=CCCc1cccs1  0.0
OC/C=C/c1cccs1  8.6
O[C@H]1C[C@H]1c1cccs1  17.9
c1csc(CC2CO2)c1  22.3
C1=CS/C(=C/C2CO2)C1  42.0
OC[C@H]1C=C2SC=C[C@@H]21  48.5
O/C=C/C=C=C/C=C\S  53.2
C=C=CC(=S)/C=C/CO  54.5
OCC1=CC12C=CCS2  60.0